Hydrogen shift, calculated (gas phase, no zero-point energy; closed-shell steps only; ±0.03 eV)

barrier, reaction energy in eV
C=NC1(CO)CNNC1 → C=NC1(CO)[CH-]N[NH2+]C1: 3.16, 2.92
CC(=O)OCc1ccc(N)cc1 → CC(=O)OCC1=CCC(=N)C=C1: 3.51, 1.19
CCN1COC(C)=C1C → CC[N+]1=COC(C)[C-]1C: 2.72, 1.45
CC1=C(Cl)C2=CCC2N1 → CC1=C(Cl)[C-]2C=CC2[NH2+]1: 3.21, 2.23
C[C@@]1(Cl)CC[C@@H](N)NC1 → C[C@@]1(Cl)C[CH-][C@@H](N)[NH2+]C1: 3.19, 2.87
CC1CNCC1=C=O → CC1=C([C-]=O)C[NH2+]C1: 3.27, 2.89